Computed reactant, transition state and product (gas phase, no zero-point energy; from a machine-learned potential, ±3 kJ/mol)

CCN(N)/C(=N/O)SC → CCN(N)C#[N+][O-].CS (loss of methanethiol)

20
reactant, positions in Å
C 2.5 -0.4 0.5
C 1.4 -1.3 0.9
N 0.1 -1.2 0.1
N 0.3 -1.5 -1.2
C -0.7 -0.1 0.4
N -0.4 0.8 1.3
O -1.3 1.6 1.8
S -2.3 -0.1 -0.4
C -2.1 1.5 -1.3
H 3.4 -0.5 1.1
H 2.7 -0.5 -0.6
H 2.2 0.7 0.6
H 1.1 -1.1 1.9
H 1.7 -2.3 0.8
H 0.5 -0.7 -1.8
H -0.6 -1.9 -1.6
H -2.2 1.3 1.4
H -1.4 1.3 -2.2
H -1.8 2.3 -0.7
H -3.1 1.7 -1.7

20
transition state, 187 kJ/mol above the reactant
C 2.8 -0.6 0.8
C 1.5 -1.3 0.9
N 0.5 -0.7 -0.0
N 0.7 -1.0 -1.4
C -0.3 0.3 0.3
N -0.4 1.3 1.1
O -1.4 1.8 1.7
S -2.7 -0.1 -0.0
C -2.7 1.2 -1.3
H 3.5 -1.1 1.4
H 3.2 -0.7 -0.2
H 2.8 0.4 1.1
H 1.0 -1.2 1.9
H 1.5 -2.4 0.6
H 0.8 -0.1 -1.9
H -0.2 -1.4 -1.7
H -2.4 0.8 1.0
H -2.2 0.9 -2.2
H -2.2 2.1 -0.9
H -3.8 1.4 -1.5

20
product, 142 kJ/mol relative to the reactant
C 3.0 -0.5 0.8
C 1.8 -1.3 1.2
N 0.5 -0.9 0.6
N 0.5 -1.1 -0.8
C 0.1 0.3 1.1
N -0.7 1.2 1.0
O -1.4 2.2 1.1
S -3.0 -0.4 -1.0
C -2.9 1.2 -1.9
H 3.9 -0.9 1.3
H 3.2 -0.6 -0.3
H 2.9 0.5 1.1
H 1.7 -1.3 2.3
H 1.9 -2.4 1.0
H 0.9 -0.3 -1.2
H -0.4 -1.2 -1.1
H -3.1 0.1 0.2
H -2.8 1.0 -2.9
H -2.1 1.8 -1.5
H -3.9 1.8 -1.7

Bond lengths, start to saddle to product (Å; atoms in order): C5–S8 1.78, 2.43, 3.79; O7–H17 0.98, 1.63, 2.76; S8–H17 2.26, 1.41, 1.34


CO[C@@]1(C)O[C@H]1C → COC(C)C(C)=O

17
reactant, positions in Å
C 0.4 1.9 -0.2
O -0.1 0.9 -1.0
C -0.6 -0.2 -0.3
C -1.9 0.1 0.3
O -0.6 -1.4 -1.0
C 0.3 -1.3 0.1
C 1.7 -1.3 -0.1
H 1.2 1.4 0.5
H -0.3 2.4 0.4
H 0.9 2.6 -0.8
H -2.3 -0.8 0.8
H -2.7 0.4 -0.4
H -1.9 0.9 1.1
H -0.1 -1.9 1.0
H 2.3 -0.9 0.8
H 2.0 -0.6 -0.9
H 2.1 -2.3 -0.4

17
transition state, 205 kJ/mol above the reactant
C 1.1 1.7 0.3
O -0.3 1.4 -0.0
C -0.7 0.2 -0.1
C -2.2 0.1 -0.4
O -0.7 -2.0 -0.7
C -0.1 -1.1 0.1
C 1.5 -1.2 -0.0
H 1.8 1.3 -0.4
H 1.3 1.3 1.3
H 1.1 2.8 0.3
H -2.6 -0.8 -0.0
H -2.2 0.0 -1.5
H -2.7 1.0 -0.1
H -0.3 -1.2 1.2
H 2.0 -0.6 0.8
H 1.8 -0.9 -1.0
H 1.7 -2.3 0.1

17
product, -80 kJ/mol relative to the reactant
C 1.1 1.3 1.3
O 0.1 1.2 0.2
C -0.6 0.0 0.4
C -1.9 0.2 -0.5
O -0.1 -2.3 0.4
C 0.1 -1.2 -0.1
C 1.1 -1.0 -1.3
H 1.8 0.5 1.2
H 0.7 1.4 2.2
H 1.7 2.2 1.1
H -2.5 -0.7 -0.4
H -1.6 0.4 -1.5
H -2.5 1.0 -0.1
H -0.9 -0.2 1.4
H 2.0 -0.5 -0.9
H 0.6 -0.4 -2.0
H 1.4 -2.0 -1.6

Changing bonds at start, saddle and product (Å; atoms numbered as listed): C3–O5 1.40, 2.29, 2.38; C6–H14 1.09, 1.15, 2.12; C3–H14 2.19, 1.98, 1.09


CN1BN[C@@H](Br)[C@@]1(S)Cl → CN1BNC(Br)C1=S.Cl (loss of hydrogen chloride)

16
reactant, positions in Å
C 1.1 1.1 1.3
N 0.5 0.5 0.1
B 1.1 0.3 -1.1
N 0.3 -0.5 -1.9
C -0.9 -0.7 -1.2
Br -1.8 -2.4 -1.6
C -0.6 -0.4 0.2
S -2.1 0.3 1.1
Cl -0.1 -1.9 1.1
H 1.4 0.3 2.0
H 0.3 1.7 1.8
H 1.9 1.7 1.1
H 2.2 0.8 -1.5
H 0.3 -0.6 -2.9
H -1.7 0.0 -1.5
H -2.0 -0.4 2.2

16
transition state, 78 kJ/mol above the reactant
C 1.0 1.1 1.3
N 0.4 0.6 0.1
B 1.2 0.3 -1.1
N 0.3 -0.4 -2.0
C -1.0 -0.5 -1.3
Br -1.8 -2.3 -1.5
C -0.8 0.0 0.1
S -2.1 0.3 1.2
Cl -0.0 -2.1 1.5
H 1.2 0.3 2.0
H 0.2 1.8 1.8
H 1.8 1.7 1.1
H 2.3 0.6 -1.3
H 0.4 -0.8 -2.9
H -1.7 0.1 -1.8
H -1.5 -0.7 1.9

16
product, -51 kJ/mol relative to the reactant
C 1.0 1.1 1.3
N 0.4 0.6 0.1
B 1.1 0.4 -1.2
N 0.2 -0.1 -2.1
C -1.1 -0.3 -1.5
Br -1.5 -2.2 -1.4
C -0.9 0.2 -0.0
S -2.1 0.3 1.1
Cl -0.0 -2.4 2.5
H 0.9 0.3 2.1
H 0.4 1.9 1.6
H 2.0 1.4 1.1
H 2.2 0.7 -1.4
H 0.3 -0.4 -3.1
H -2.0 0.1 -1.9
H -0.9 -1.6 2.1

Bond lengths, start to saddle to product (Å; atoms in order): C7–Cl9 1.82, 2.67, 3.76; S8–H16 1.33, 1.39, 2.43; Cl9–H16 2.62, 2.05, 1.29